Calculated reactions and barriers (gas phase, no zero-point energy; reactants and products apart; machine-learned potential, ±0.8 kcal/mol)

FCC(CCl)/N=[CH:1]\[Cl:2]>>FCC(CCl)[N+]#[C-:1].[ClH:2]
broken C1-Cl2, C1-H3; formed Cl2-H3
barrier 39 kcal/mol, reaction energy 20 kcal/mol

* * *

C=C1C(CO)[NH:1]1.ClCN=[C:3]=[CH2:2]>>C=C1C(CO)[N:1]1/[C:3](=N\CCl)[CH3:2]
broken N1-H4; formed N1-C3, H4-C2
barrier 40 kcal/mol, reaction energy -33 kcal/mol

C=[C:3]=N[CH2:4]Cl.OCC1N[C:2]1=[CH2:1]>>C=[C:3](/N=[CH:4]/Cl)[C@:2]1([CH3:1])N[C@H]1CO
broken C4-H5; formed C1-H5, C2-C3
barrier 41 kcal/mol, reaction energy -43 kcal/mol

ClCN=[C:4]=[CH2:3].OCC1C(=[CH2:1])[NH:2]1>>OCC1C([CH2:1][CH2:3]/[CH:4]=N/CCl)=[N:2]1
broken N2-H5; formed C1-C3, H5-C4
barrier 44 kcal/mol, reaction energy -36 kcal/mol